Ring opening, calculated (gas phase, electronic energies; closed-shell steps only)

(barrier, reaction energy; kcal/mol)
C[C@@H]1C[C@H](N)C[C@H]2C=CP12 | C[C@@H]1C[C@H](N)C/C=C\C=P/1 | 53.1 ± 0.7 | 2.4 ± 0.7
CC1=CN(C=O)S1 | CC(=S)/C=N\C=O | 35.3 ± 2.1 | -7.0 ± 0.5
F[SiH](F)CC1CC=N1 | C=C/N=C/C[SiH](F)F | 30.8 ± 0.6 | -7.4 ± 0.6
C=C1C(OC)=C(C)N1C#N | C=C=C(OC)/C(C)=N\C#N | 39.8 ± 0.7 | -5.3 ± 0.7
C/C=N/C1=C(C)C(C(C)C)S1 | C/C=N/C(=S)/C(C)=C/C(C)C | 26.8 ± 0.8 | 0.1 ± 0.8
O[C@@H]1C=C2CC[C@@H]21 | O/C=C\C1=CCC1 | 29.7 ± 0.3 | -36.9 ± 0.3
C/C=C(/N)[C@@H]1ON1[C@@H](C)C=N | C/C=C(N)\C=[N+](\[O-])C(C)C=N | 43.9 ± 0.8 | -8.7 ± 0.8
NC1C=CC(Cl)=NC1=S | N/C=C/C=C(/Cl)N=C=S | 28.0 ± 0.6 | -1.1 ± 0.6
C[C@@H]1O[C@H]1BO | C/C=[O+]\C=[BH-]\O | 47.9 ± 0.5 | 33.4 ± 0.4
O=CC(=S)C1=NCC1 | C=NC(=C)C(=S)C=O | 34.4 ± 0.6 | -3.3 ± 0.6
C=NC(=C=O)N1CN1 | C=NC(=C=O)[N-][NH+]=C | 35.2 ± 0.6 | 1.4 ± 0.6
PN1CN=NC2CN21 | PN1CN=[N+]=CC[N-]1 | 31.5 ± 2.1 | 25.4 ± 2.1
CC1=CC[C@@]1(C)[C@@H](C)Cl | C=C/C(C)=C(/C)C(C)Cl | 38.3 ± 0.6 | -4.9 ± 0.6
CC(=S)/C=C1\OOS(=O)N1C | CC(=S)/C=C(\[O-])[N+](C)=S(=O)=O | 2.5 ± 0.8 | -28.5 ± 2.1
CC1=C([SiH3])N(C)C(CO)O1 | C/C([O-])=C([SiH3])/[N+](C)=C\CO | 22.4 ± 0.7 | 16.1 ± 0.8
CC1=CCP1C1=C(Cl)N1F | C=C/C(C)=P/C1=C(Cl)N1F | 23.2 ± 0.7 | 1.7 ± 0.7
COC(F)=C=C=NC1=COC1 | C=C(C=O)N=C=C=C(F)OC | 31.2 ± 0.8 | -25.3 ± 0.8